Lowest calculated barriers found (electronic energies, gas phase; relative to separate molecules; products apart, ions in contact; closed-shell steps only)

N#CCC(=O)O.ON=C=C1CC1
* N#CCC(=O)[O-].O[N+]#CC1CC1, activation energy 16.1 ± 0.9 kcal/mol; ΔE 3.5 ± 0.9 kcal/mol
* O=C(O)C=C=NC1(/C=N\O)CC1, activation energy 36.3 ± 0.9 kcal/mol; ΔE -26.1 ± 0.8 kcal/mol

* * *

CC(=O)CC1=CC(=O)OC1=O.NO
* CC(=O)C/C(=C/C(=O)ON)C(=O)O, activation energy 37.6 ± 0.9 kcal/mol; ΔE -9.5 ± 0.9 kcal/mol

* * *

N.O=C1C=C(C2CO2)C(=O)O1
* [NH3+][C@@H]1C(=O)OC([O-])=C1[C@H]1CO1, activation energy 24.1 ± 0.8 kcal/mol; ΔE 16.0 ± 0.8 kcal/mol
* NC(=O)/C(=C\C(=O)O)C1CO1, activation energy 29.0 ± 0.8 kcal/mol; ΔE -8.9 ± 0.8 kcal/mol
* N[C@@]1(O)C=C([C@H]2CO2)C(=O)O1, activation energy 35.4 ± 0.8 kcal/mol; ΔE -3.9 ± 0.8 kcal/mol
* N[C@@]1(O)OC(=O)C=C1[C@H]1CO1, activation energy 35.9 ± 0.8 kcal/mol; ΔE -4.1 ± 0.8 kcal/mol
* NC(CO)C1=CC(=O)OC1=O, activation energy 47.5 ± 2.1 kcal/mol; ΔE -29.3 ± 0.8 kcal/mol

* * *

C=NO
* C=[NH+][O-], activation energy 57.1 ± 0.2 kcal/mol; ΔE 10.9 ± 0.2 kcal/mol
* C#N.O, activation energy 61.2 ± 0.2 kcal/mol; ΔE -29.1 ± 0.2 kcal/mol
* CN=O, activation energy 74.7 ± 0.2 kcal/mol; ΔE 12.9 ± 0.2 kcal/mol
* [CH]NO, activation energy 79.3 ± 0.2 kcal/mol; ΔE 40.6 ± 0.2 kcal/mol
* [C-]#[N+]O.[H][H], activation energy 94.0 ± 0.3 kcal/mol; ΔE 57.7 ± 0.2 kcal/mol